Calculated reactions, lowest barriers found (gas phase, no zero-point energy; products apart; closed-shell steps only)

Start: CC(=O)N1CCC1(F)Cl
  CC(=O)N1CC=C1F.Cl   Ea = 42.0 ± 0.7 kcal/mol   reaction energy 32.0 ± 0.6 kcal/mol
  CC(=O)N1CC=C1Cl.F   Ea = 57.4 ± 0.6 kcal/mol   reaction energy 27.7 ± 0.6 kcal/mol
  C=C(O)N1CCC1(F)Cl   Ea = 69.2 ± 0.6 kcal/mol   reaction energy 22.1 ± 0.6 kcal/mol
  CC(=O)/N=C(\F)CCCl   Ea = 73.9 ± 0.6 kcal/mol   reaction energy -5.5 ± 0.6 kcal/mol
  CC1=NC(F)(Cl)CCO1   Ea = 74.3 ± 0.7 kcal/mol   reaction energy -6.3 ± 0.6 kcal/mol
  C/C(O)=N/C/C=C(/F)Cl   Ea = 74.7 ± 0.7 kcal/mol   reaction energy 16.8 ± 0.6 kcal/mol
  C=C.CC(=O)/N=C(\F)Cl   Ea = 80.7 ± 0.6 kcal/mol   reaction energy 28.7 ± 0.6 kcal/mol
  CC=O.FC1(Cl)CC=N1   Ea = 92.3 ± 0.7 kcal/mol   reaction energy 42.5 ± 0.6 kcal/mol

Start: C[C@]12C[C@@]1(CS)O2
  C=C(CS)C(C)=O   Ea = 19.7 ± 0.5 kcal/mol   reaction energy -55.7 ± 0.5 kcal/mol
  C=C(C)C(=O)CS   Ea = 20.7 ± 0.5 kcal/mol   reaction energy -55.0 ± 0.5 kcal/mol

Start: CC1=CC(N=S)NS1
  Cc1c/c(=[NH+]/[S-])[nH]s1   Ea = 25.6 ± 2.1 kcal/mol   reaction energy -33.1 ± 2.1 kcal/mol
  C=C1SN[C@H]2[C@@H]1N2S   Ea = 33.8 ± 2.1 kcal/mol   reaction energy 6.4 ± 2.1 kcal/mol
  Cc1c/c(=N\S)[nH]s1   Ea = 44.8 ± 2.1 kcal/mol   reaction energy -30.0 ± 2.1 kcal/mol
  CC1=[S+]N/C(=N\[S-])C1   Ea = 45.8 ± 2.1 kcal/mol   reaction energy 13.5 ± 2.1 kcal/mol
  Cc1c/c(=N/S)[nH]s1   Ea = 48.8 ± 2.1 kcal/mol   reaction energy -32.6 ± 2.1 kcal/mol
  CC1=[S+]N/C(=N/[S-])C1   Ea = 52.0 ± 2.1 kcal/mol   reaction energy 11.8 ± 2.1 kcal/mol

Start: [BH3-]/[O+]=C(C)\C=C\S(C)(=O)=O
  BO/C(C)=C\CS(C)(=O)=O   Ea = 12.3 ± 0.8 kcal/mol   reaction energy -43.6 ± 0.7 kcal/mol
  [BH3-]/[O+]=C(C)\C=C\S(=C)(=O)O   Ea = 64.5 ± 0.7 kcal/mol   reaction energy 45.6 ± 0.7 kcal/mol
  CC1=CC(S(C)(=O)=O)[BH2-][OH+]1   Ea = 66.9 ± 0.8 kcal/mol   reaction energy -28.9 ± 0.7 kcal/mol

Start: C=C[C@H](CF)[C@H](C)O
  C/C=C/CF.CC=O   Ea = 44.5 ± 0.6 kcal/mol   reaction energy 13.0 ± 0.6 kcal/mol
  C=CC(=C)C(C)O.F   Ea = 62.9 ± 0.6 kcal/mol   reaction energy 9.7 ± 0.6 kcal/mol
  C[C@@H]1O[C@@H](C)C1CF   Ea = 70.3 ± 0.6 kcal/mol   reaction energy 5.0 ± 0.6 kcal/mol
  C=CC(C=C)CF.O   Ea = 71.4 ± 0.6 kcal/mol   reaction energy 16.1 ± 0.6 kcal/mol
  C[C@@H]1OCC[C@@H]1CF   Ea = 77.5 ± 0.6 kcal/mol   reaction energy -9.3 ± 0.6 kcal/mol

Start: CC1=CN[C@H]2CO[C@@]12C
  C=O.Cc1c[nH]cc1C   Ea = 37.4 ± 0.6 kcal/mol   reaction energy -8.1 ± 0.6 kcal/mol
  COC1(C)C=NC=C1C   Ea = 91.7 ± 0.6 kcal/mol   reaction energy -0.8 ± 0.6 kcal/mol

Start: C=CC(C)(C)CC(C)C
  C=C(C)C.CC=C(C)C   Ea = 56.0 ± 0.4 kcal/mol   reaction energy 16.9 ± 0.4 kcal/mol
  C=C(C)CC(C)(C)CC   Ea = 63.4 ± 0.4 kcal/mol   reaction energy -2.0 ± 0.4 kcal/mol
  C=CC.C=CC(C)(C)C   Ea = 92.3 ± 2.0 kcal/mol   reaction energy 21.6 ± 0.4 kcal/mol
  C#C.CC(C)CC(C)C   Ea = 110.2 ± 2.0 kcal/mol   reaction energy 37.2 ± 0.4 kcal/mol
  C=CC(=C)C.CC(C)C   Ea = 110.7 ± 0.4 kcal/mol   reaction energy 16.5 ± 0.4 kcal/mol

Start: CCC=C=C1OCCC=C1N
  CC/C=C/[C@]12OCC[C@H]1C2=N   Ea = 49.9 ± 0.8 kcal/mol   reaction energy 13.1 ± 0.8 kcal/mol
  C=C/C=C(/N)C(O)=C=CCC   Ea = 74.8 ± 0.8 kcal/mol   reaction energy 9.8 ± 0.8 kcal/mol

Start: CC/N=C/C(F)CO
  C=O.CCN/C=C/F   Ea = 39.7 ± 0.6 kcal/mol   reaction energy 30.7 ± 0.6 kcal/mol
  CCN[C@H]1OC[C@@H]1F   Ea = 52.3 ± 0.6 kcal/mol   reaction energy 11.7 ± 0.6 kcal/mol
  CC/N=C/C=C/O.F   Ea = 65.8 ± 0.6 kcal/mol   reaction energy 9.1 ± 0.6 kcal/mol
  C=C.N=CC(F)CO   Ea = 73.0 ± 0.6 kcal/mol   reaction energy 25.1 ± 0.6 kcal/mol
  CCN=C=CCO.F   Ea = 74.7 ± 0.6 kcal/mol   reaction energy 21.0 ± 0.6 kcal/mol
  C/C=N/C=C\CO.F   Ea = 88.1 ± 0.7 kcal/mol   reaction energy 11.1 ± 0.6 kcal/mol
  C=O.CC/N=C/CF   Ea = 101.3 ± 0.6 kcal/mol   reaction energy 24.3 ± 0.6 kcal/mol
  CC/N=C/CC(O)F   Ea = 110.6 ± 0.6 kcal/mol   reaction energy -8.1 ± 0.6 kcal/mol

Start: COC(C)(C)C(=O)NP
  COC(C)(C)C1(O)NP1   Ea = 54.2 ± 0.6 kcal/mol   reaction energy 29.9 ± 0.6 kcal/mol
  C=O.CC(C)=C(O)NP   Ea = 68.9 ± 0.7 kcal/mol   reaction energy 38.2 ± 0.6 kcal/mol
  C=C(C)C(=O)NP.CO   Ea = 72.3 ± 0.6 kcal/mol   reaction energy 19.6 ± 0.6 kcal/mol
  COC(C)C.O=C=NP   Ea = 96.0 ± 0.6 kcal/mol   reaction energy 17.4 ± 0.6 kcal/mol

Start: NC1=CC(=S)C1
  C=C(N)C=C=S   Ea = 28.7 ± 0.4 kcal/mol   reaction energy 6.2 ± 0.4 kcal/mol
  N=C1C=C(S)C1   Ea = 69.5 ± 0.4 kcal/mol   reaction energy 8.9 ± 0.4 kcal/mol
  NC1=CC(S)=C1   Ea = 74.2 ± 0.4 kcal/mol   reaction energy 45.6 ± 0.5 kcal/mol
  CC(=S)C=C=N   Ea = 87.1 ± 0.4 kcal/mol   reaction energy 3.6 ± 0.4 kcal/mol

Start: CO[C@H]1C[C@]1(O)[C@H](C)CS
  C[OH+][CH-]CC(=O)C(C)CS   Ea = 57.8 ± 0.7 kcal/mol   reaction energy 53.9 ± 0.7 kcal/mol
  CO/C(C)=C(\O)C(C)CS   Ea = 70.4 ± 0.7 kcal/mol   reaction energy -13.7 ± 0.7 kcal/mol
  C=S.CC[C@@]1(O)C[C@@H]1OC   Ea = 81.0 ± 0.7 kcal/mol   reaction energy 27.9 ± 0.7 kcal/mol
  COC1C/C1=C(\C)CS.O   Ea = 82.0 ± 0.7 kcal/mol   reaction energy 22.0 ± 0.7 kcal/mol